Computed reactions and their energies (gas phase, no zero-point energy; reactants and products apart; closed-shell steps only)

CC(N)CNS.COCC(=O)S

| product | reaction energy (kcal/mol) |
|---|---|
| CC(N)CNSC(=O)S.COC | -5.7 ± 0.8 |

NC/C(=C\Cl)C(S)(Cl)NO

| product | reaction energy (kcal/mol) |
|---|---|
| Cl.NC/C(=C\Cl)C(=S)NO | -4.5 ± 0.7 |
| Cl.NCC(=C\Cl)/C(S)=N\O | 7.0 ± 0.7 |
| NC/C(=C\Cl)C([S-])(Cl)[NH2+]O | 10.6 ± 0.7 |
| NC/C(=C\Cl)C(O)(Cl)NS | -30.9 ± 0.7 |
| NCC(=C\Cl)/C(Cl)=N/O.S | 6.9 ± 0.7 |
| N=O.NC/C(CCl)=C(\S)Cl | 31.8 ± 2.1 |

C=C(CC)C(F)(Cl)/N=C\O

| product | reaction energy (kcal/mol) |
|---|---|
| C=C(CC)/C(F)=N\C=O.Cl | 6.3 ± 0.7 |
| C=C(CC)/C(Cl)=N/C=O.F | 3.8 ± 0.7 |
| CC[C@H]1COC=N[C@]1(F)Cl | -11.9 ± 0.7 |

CC(O)P1NO1.O=C1NC=C1F

| product | reaction energy (kcal/mol) |
|---|---|
| C[C@H](O[C@]1(F)CNC1=O)P1NO1 | -41.8 ± 0.8 |